Easiest reactions found, calculated (gas phase, electronic energies; reactants and products apart; closed-shell steps only; from a machine-learned potential, ±0.03 eV)

N=CON.OC/N=C/F
  NO[C@@H](N)[C@@H](F)/N=C\O   activation energy 1.80 eV; reaction energy -1.08 eV  (addition)
  N=COC/N=C/F.NO   activation energy 2.23 eV; reaction energy -0.03 eV